Calculated reactions, lowest barriers found (gas phase, electronic energies; reactants and products apart; closed-shell steps only; from a machine-learned potential)

# C[C@H](S)[C@@H](O)CF
1. C=C(O)C(C)S.F; ΔE +34 ± 2 kJ/mol, barrier 282 ± 2 kJ/mol  (loss of hydrogen fluoride)
2. C=CC(O)CF.S; ΔE +104 ± 2 kJ/mol, barrier 283 ± 2 kJ/mol  (loss of hydrogen sulfide)
3. C/C(S)=C\CF.O; ΔE +60 ± 2 kJ/mol, barrier 317 ± 2 kJ/mol  (loss of water)
4. CCC(=O)CF.S; ΔE +37 ± 2 kJ/mol, barrier 328 ± 2 kJ/mol  (loss of hydrogen sulfide)
5. CC(S)/C=C/F.O; ΔE +63 ± 2 kJ/mol, barrier 331 ± 2 kJ/mol  (loss of water)
6. C/C=C(/O)CF.S; ΔE +85 ± 2 kJ/mol, barrier 334 ± 9 kJ/mol  (loss of hydrogen sulfide)
7. C.OC(C=S)CF; ΔE +86 ± 2 kJ/mol, barrier 381 ± 9 kJ/mol  (loss of methane)
# Br/C=C1\OCS1.C=C(Cl)CNO
1. ON/C=C(\Cl)CC1(CBr)OCS1; ΔE -123 ± 4 kJ/mol, barrier 184 ± 4 kJ/mol  (addition)